Loss of hydrogen sulfide: 6 computed examples (gas phase, electronic energies; products apart; closed-shell steps only; ±2 kJ/mol)

(reaction energy; kJ/mol)
- C=C(N)C(C)(S)C(C)C → C=C(N)C(C)=C(C)C.S: 74
- CN[C@@H](F)C[C@@H](S)CO → CNC(F)/C=C/CO.S: 96
- OC[C@@H]1N[C@H]1S → OCC1C=N1.S: 129
- CN/C(O)=C/C(N)S → CNC(=O)/C=C\N.S: -58
- CC(S)COCP → C=CCOCP.S: 101
- C[Si](C)(C)[C@@H]1N[C@H]1S → C[Si](C)(C)C1=CN1.S: 221